Isomers, calculated energies in kcal/mol (gas phase, no zero-point energy; best shapes found; ±0.6 kcal/mol)

| isomer | energy |
|---|---|
| CC(C)CC(=O)NCC(F)(F)F | 0.0 |
| CC(C)C/C(O)=N\CC(F)(F)F | 13.3 |
| CC(C)/C=C(\O)NCC(F)(F)F | 26.5 |

---

| isomer | energy |
|---|---|
| O=C1NC(=O)C(CCl)N1 | 0.0 |
| O=C=NC(=O)NCCCl | 14.0 |
| NC(=O)C(CCl)N=C=O | 15.4 |
| O=C1NC(O)=NC1CCl | 15.6 |
| O=C1N=C(O)C(CCl)N1 | 16.5 |
| O=C1N=C(O)NC1CCl | 17.3 |
| O=c1[nH]c(O)c(CCl)[nH]1 | 23.0 |
| NC(CCl)C(=O)N=C=O | 26.0 |
| NC(=O)NC(=C=O)CCl | 37.1 |